Isomers, calculated energies in kJ/mol (gas phase, electronic energies; best shapes found; from a machine-learned potential, ±3 kJ/mol)

O[C@H]1CC(F)=NO[C@H]1Cl < C/C(F)=N\OC(Cl)C=O < F[C@]12C[C@H](O1)[C@H](Cl)ON2
0, 46, 71